Easiest reactions found, calculated (gas phase, no zero-point energy; reactants and products apart)

Start: C=CC(F)(CC)N(C)CC
→ C=C/C(=C/C)N(C)CC.F: activation energy 37.9 ± 0.7 kcal/mol, ΔE = 16.6 ± 0.7 kcal/mol  (loss of hydrogen fluoride)
→ C/C=C(\F)CC.C=NCC: activation energy 47.2 ± 0.8 kcal/mol, ΔE = 15.8 ± 0.7 kcal/mol
→ C/C=C(\F)CC.C/C=N\C: activation energy 47.9 ± 0.8 kcal/mol, ΔE = 15.4 ± 0.7 kcal/mol
→ C/C=C(/F)CC.C/C=N/C: activation energy 64.6 ± 0.7 kcal/mol, ΔE = 13.2 ± 0.7 kcal/mol
→ CCN1C[C@H](C)[C@@]1(F)CC: activation energy 92.1 ± 0.7 kcal/mol, ΔE = -6.3 ± 0.7 kcal/mol
→ CCN1CCCC1(F)CC: activation energy 100.5 ± 0.7 kcal/mol, ΔE = -23.7 ± 0.7 kcal/mol
→ CCN(C)C1(F)CCCC1: activation energy 105.1 ± 0.7 kcal/mol, ΔE = -17.7 ± 0.7 kcal/mol

Start: NC/C=C(/Cl)N1CO1
→ N/C=C/C(Cl)=N\CO: activation energy 25.2 ± 2.1 kcal/mol, ΔE = -59.5 ± 0.6 kcal/mol

Start: O=C(F)C1=COO1.OC1=NC1
→ O=C(F)[C@]1([C@@]2(O)C=N2)COO1: activation energy 35.0 ± 0.8 kcal/mol, ΔE = -22.9 ± 0.8 kcal/mol  (addition)
→ OC1=CN1C(O)(F)C1=COO1: activation energy 36.0 ± 0.8 kcal/mol, ΔE = 28.7 ± 0.8 kcal/mol  (addition)

Start: C[C@H](F)[C@]1(N=O)CO1
→ C=O.CC(F)C#[N+][O-]: activation energy 30.3 ± 2.1 kcal/mol, ΔE = 4.5 ± 0.6 kcal/mol  (retro-[2+1] cycloaddition)
→ CC(F)C(C[O-])=[N+]=O: activation energy 39.0 ± 2.1 kcal/mol, ΔE = 33.5 ± 2.1 kcal/mol  (ring opening)
→ C=CF.O/N=C1/CO1: activation energy 61.9 ± 0.7 kcal/mol, ΔE = 23.2 ± 0.6 kcal/mol
→ C=CC1(N=O)CO1.F: activation energy 63.8 ± 0.6 kcal/mol, ΔE = 15.6 ± 0.6 kcal/mol  (loss of hydrogen fluoride)